Loss of water, calculated (gas phase, no zero-point energy; products apart; closed-shell steps only; from a machine-learned potential)

(reaction energy; kcal/mol)
- C=C1CCCSC1(N)O → C=C1CCCSC1=N.O: 10.0 ± 0.6
- CC[C@](N)(O)[C@H](F)CN → CCC(=N)C(F)CN.O: 12.2 ± 0.6
- C=C1[C@H](C)N=CO[C@@H]1SO → C=C1C(=S)OC=NC1C.O: -9.5 ± 0.7
- CC[C@H](O)[C@@H](C)PC → C/C=C\C(C)PC.O: 11.5 ± 0.6
- C=C(CO)C(C)(O)O → C=C(O)C(=C)CO.O: 18.0 ± 0.3
- C=C(O)[C@H](C)O[C@@H](C)[C@@H](C)O → C=C[C@H](C)O[C@@H](C)C(=C)O.O: 16.1 ± 0.4